Addition, calculated (gas phase, electronic energies; relative to separate molecules; closed-shell steps only; from a machine-learned potential)

(barrier, reaction energy; kJ/mol)
CC1=CNC1=O.OC/C=C(\O)F>>CC1=CN[C@@]1(O)[C@H](CO)C(=O)F  62 ± 4  -124 ± 4
CC(S)NO.FC1=CC=NC1>>C[C@@H](NO)SN1C=C[C@H](F)C1  195 ± 9  -29 ± 3
COC1=NOC1.NN/C=C(/N)S>>CO[C@@]1([C@H](NN)C(=N)S)CON1  119 ± 4  -67 ± 4
C1=CPCCC1.C1=N[C@@]23ON[C@@]12O3>>C1=N[C@@]23ON([C@H]4CCCPC4)[C@@]12O3  216 ± 10  -90 ± 9
C/C=C(\F)CS.N#CC1CP1>>C=C[C@@](F)(CS)C(=N)[C@H]1CP1  175 ± 3  -26 ± 3
OC1=C(S)C1.OC1=CCSC1>>OC1(OC2=C(S)C2)CCSC1  150 ± 3  -89 ± 3